Isomers, calculated energies in kcal/mol (gas phase, no zero-point energy; best shapes found; from a machine-learned potential)

CC1=CCNC(O)C1=S  0
C[C@@H]1C(=S)[C@@H]2NC[C@H]1O2  6 ± 1
C/C(=C/CN)C(=S)C=O  15 ± 1
CC1=CCN2[C@@H](O)[C@]12S  19 ± 1

C/N=C(/C)C(C)CC(C)=N  0
C=NC(C)(C(C)=N)C(C)C  5 ± 1
C=N[C@@]1(C)[C@H](C)C[C@@]1(C)N  9 ± 1
C#[N+][C-](C)C(C)(N)CCC  34 ± 1

C#CB/C(C#CC)=C\C  0
C#CBC1(C#CC)CC1  7 ± 1
C#CBC(C#CC)C=C  8 ± 1
C#CBC(=C=C=C)CC  10 ± 1
C#CB=C(C#CC)CC  18 ± 1
C#CBC1=C=C(C)CC1  31 ± 2

C[C@@H]1[C@H](N)N(S)C1(C)C  0
CC(C=N)C(C)(C)NS  0
CC(C=N)C(C)(C)[NH2+][S-]  8 ± 1